Computed reactions and their energies (gas phase, no zero-point energy; products apart; closed-shell steps only)

From C=CCC=C=CC[N+](=O)[O-]

| product | reaction energy (kcal/mol) | kind |
|---|---|---|
| C=CC/C=C(/C=C)ON=O | -13.9 ± 0.7 | [2,3] sigmatropic shift |
| C=CC#CCC=C.O=NO | +14.9 ± 0.7 |  |
| C=C=C=CCC=C.O=NO | +25.0 ± 0.7 |  |
| C=CCC=C=CCON=O | +2.4 ± 0.7 | [1,2] shift of a group |

From FC(F)C=C=CCC(F)(F)F

| product | reaction energy (kcal/mol) | kind |
|---|---|---|
| F.F/C=C/C#CCC(F)(F)F | +18.2 ± 0.8 | loss of hydrogen fluoride |
| F.FC=C=C=CCC(F)(F)F | +30.0 ± 0.8 | loss of hydrogen fluoride |
| FCC(F)(F)C=C=CC(F)F | +15.4 ± 0.8 |  |

From CCC(SN=O)C1COC1

| product | reaction energy (kcal/mol) | kind |
|---|---|---|
| CCC(=S)C1COC1.N=O | +29.5 ± 2.1 |  |
| C/C=C\C1COC1.ON=S | +30.6 ± 0.7 |  |
| CCC=C1COC1.ON=S | +30.7 ± 0.7 |  |
| C=CC(CC)SN=O.C=O | +10.1 ± 0.7 | retro-[2+2] cycloaddition |
| C=C(CO)C(CC)SN=O | -10.9 ± 0.7 |  |

From CC(C)C=C=CCc1ccc(N)cc1

| product | reaction energy (kcal/mol) | kind |
|---|---|---|
| CC(C)C=C=CCC1=CCC(=N)C=C1 | +26.8 ± 1.0 | hydrogen shift |